Dissociation, calculated reaction energy and barrier (gas phase, no zero-point energy; products in contact; closed-shell steps only)

(reaction energy, barrier; eV)
CN[C@@H](CCO)[C@H](N)Br → CNC(C=[NH2+])CCO.[Br-]: 0.85 ± 0.03, 1.10 ± 0.03
COSONOCN → CO[S-].NCO[NH+]=O: 1.54 ± 0.09, 1.62 ± 0.09
C/N=C/CON → C=C[N-]C.[NH2+]=O: 1.83 ± 0.09, 1.95 ± 0.09
N=C([O-])CC(=O)O → C=C([O-])O.N=C=O: 1.31 ± 0.02, 2.14 ± 0.02
CCP(N)N(C)O → CCP(N)#[N+]C.[OH-]: 2.41 ± 0.09, 2.70 ± 0.09